Computed activation energies (gas phase, electronic energies; relative to separate molecules; ±0.8 kcal/mol)

{
 "reactant": "O=N[C@H]1O[C@@H]1Cl.OC1OCS1",
 "reactions_kcal_mol": [
  {
   "product": "O=CSC[O-].O=[NH+][C@H]1O[C@@H]1Cl",
   "barrier": 30.6
  }
 ]
}